Easiest computed reactions found for O=C(F)CCCl, by partner (electronic energies, gas phase; reactants and products apart; machine-learned potential, ±0.7 kcal/mol)

phenol: O=C1C=CC=C[C@H]1[C@@](O)(F)CCCl, barrier 32 kcal/mol, ΔE 13 kcal/mol
silane: F[SiH3].O=CCCCl, barrier 40 kcal/mol, ΔE -30 kcal/mol
methyl vinyl ether: COC(C)O/C(F)=C/CCl, barrier 37 kcal/mol, ΔE 4 kcal/mol
methanol: COC(=O)CCCl.F, barrier 27 kcal/mol, ΔE -11 kcal/mol
1-methoxybutadiene: CO[C@H]1C=CCO[C@@]1(F)CCCl, barrier 39 kcal/mol, ΔE -10 kcal/mol
N,N-dimethylvinylamine: CC(O/C(F)=C/CCl)N(C)C, barrier 40 kcal/mol, ΔE 6 kcal/mol